Computed reactions and their energies (electronic energies, gas phase; machine-learned potential)

C#C[CH:3](C=[CH2:4])[O:2]/C=[CH:1]\C(=O)O>>C#C/[CH:3]=C/[CH2:4][CH:1](C=[O:2])C(=O)O
broken O2–C3; formed C1–C4
reaction energy -89 ± 2 kJ/mol

C=C[CH:3](C#[CH:4])[O:2]/C=[CH:1]\C(=O)O>>C=C[CH:3]=C=[CH:4][CH:1](C=[O:2])C(=O)O
broken O2–C3; formed C1–C4
reaction energy -92 ± 2 kJ/mol

---

C=C1N[PH:1]C(C)[C:2](=S)B1C>>C=C1[NH+]=[P:1][C@@H](C)[C@@H:2]([S-])B1C
broken P1–H3; formed C2–H3
reaction energy 129 ± 9 kJ/mol

C=C1B(C)C(=[S:4])[CH:3](C)[PH:2][NH:1]1>>C=C(B(C)/C(=[CH:3]/C)[SH:4])[N:1]=[PH:2]
broken N1–H5, P2–C3; formed S4–H5
reaction energy 115 ± 3 kJ/mol

C=C1N[PH:1]C(C)[C:2](=[S:3])B1C>>C=C1N[P:1]2[C@@H](C)[C@:2]2([SH:3])B1C
broken P1–H4; formed P1–C2, S3–H4
reaction energy -12 ± 3 kJ/mol